Calculated reaction energies (gas phase, electronic energies; products apart; from a machine-learned potential, ±0.6 kcal/mol)

reaction, reaction energy (kcal/mol)
CCC(C=O)CN=C=O>>C=NC(=O)O/C=C/CC,19
CCC(C=O)CN=C=O>>CCC1C=NC(=O)OC1,2
CCC(C=O)CN=C=O>>C=C.O=C=NC/C=C/O,35
CCC(C=O)CN=C=O>>C=NC=O.CCC=C=O,44
CCC(C=O)CN=C=O>>CC/C(=C/O)CN=C=O,7